Isomers by computed energy, kcal/mol (gas phase, electronic energies; best shapes found; ±0.3 kcal/mol)

| isomer | energy |
|---|---|
| O=CCCCC(=O)O | 0.0 |
| O=C(O)CC/C=C\O | 5.0 |
| O=C(O)CC/C=C/O | 10.1 |
| OC1(O)CCC=CO1 | 12.3 |
| O=C(O)[C@H]1CC[C@H]1O | 13.4 |
| OC1=CCCC(O)O1 | 17.4 |
| O=CCCC=C(O)O | 26.4 |